Easiest reactions found, calculated (gas phase, no zero-point energy; reactants and products apart; ±4 kJ/mol)

**CC(S)OCO.O=C1CPCN1**
→ C=O.CC(O)S.O=C1CPCN1: Ea = 153 kJ/mol; reaction energy +69 kJ/mol  (loss of formaldehyde)